Isomers by computed energy, kJ/mol (gas phase, electronic energies; best shapes found; ±3 kJ/mol)

| isomer | energy |
|---|---|
| C[C@@H](CBr)[C@@H]1CNC[C@@H]1Cl | 0 |
| C=NC[C@H](Cl)C[C@@H](C)CBr | 52 |
| C[C@@H](CBr)[C@@H]1C[NH2+]C[C-]1Cl | 278 |